Lowest calculated barriers found (gas phase, no zero-point energy; products apart; closed-shell steps only)

{
  "reactant": "C=C=C(C)C(=C)S",
  "reactions_kcal_mol": [
    {
      "product": "C=C1CC(S)=C1C",
      "barrier": 32.8,
      "reaction_energy": -8.1,
      "error": 0.5,
      "type": "ring closure (ring of 4)"
    },
    {
      "product": "C#C/C(C)=C(\\C)S",
      "barrier": 48.8,
      "reaction_energy": -1.7,
      "error": 0.5,
      "type": "[1,5] hydrogen shift"
    },
    {
      "product": "C=C=S.CC#CC",
      "barrier": 48.8,
      "reaction_energy": 24.4,
      "error": 0.5
    },
    {
      "product": "C=C=C(C)C(C)=S",
      "barrier": 53.5,
      "reaction_energy": -6.6,
      "error": 0.5,
      "type": "[1,3] hydrogen shift"
    },
    {
      "product": "C=C=CC.C=C=S",
      "barrier": 56.2,
      "reaction_energy": 28.4,
      "error": 2.1
    }
  ]
}

{
  "reactant": "N[C@@H](F)C#CC[C@H]1SC1=O",
  "reactions_kcal_mol": [
    {
      "product": "NC(F)C#CCC=S.[C-]#[O+]",
      "barrier": 27.8,
      "reaction_energy": 3.5,
      "error": 0.7,
      "type": "retro-[2+1] cycloaddition"
    },
    {
      "product": "C=C=C(SC=C=O)C(N)F",
      "barrier": 37.6,
      "reaction_energy": 3.2,
      "error": 0.7
    },
    {
      "product": "F.N=CC#CCC1SC1=O",
      "barrier": 43.5,
      "reaction_energy": 12.7,
      "error": 0.7,
      "type": "loss of hydrogen fluoride"
    },
    {
      "product": "NC(F)C#CCC(S)=C=O",
      "barrier": 45.8,
      "reaction_energy": 2.8,
      "error": 0.7
    },
    {
      "product": "N[C@@H](F)C1=C2C[C@H]2C(=S)O1",
      "barrier": 49.4,
      "reaction_energy": 16.0,
      "error": 0.7
    },
    {
      "product": "NC(F)C#CCC(=S)C=O",
      "barrier": 50.8,
      "reaction_energy": 1.5,
      "error": 0.7
    }
  ]
}

{
  "reactant": "C[C@@]1(C=O)CC[C@@H](C=N)S1",
  "reactions_kcal_mol": [
    {
      "product": "C=C1CCC(C=N)S1.C=O",
      "barrier": 83.9,
      "reaction_energy": 31.4,
      "error": 0.7,
      "type": "loss of formaldehyde"
    },
    {
      "product": "C#N.CC1(C=O)CCCS1",
      "barrier": 101.9,
      "reaction_energy": 9.9,
      "error": 0.7,
      "type": "loss of hydrogen cyanide"
    }
  ]
}